Calculated relative energies of isomers, kcal/mol (gas phase, electronic energies; best shapes found; machine-learned potential, ±0.6 kcal/mol)

| isomer | energy |
|---|---|
| C[SiH]1OC=NC1(C)C | 0.0 |
| C=C/N=C(/C)[SiH](C)O | 15.8 |
| C[Si@H](O)[C@]1(C)CC=N1 | 18.7 |
| C[C@@]12CCN1[Si@@]2(C)O | 24.3 |

---

| isomer | energy |
|---|---|
| CCCC(O)(Br)C(N)=S | 0.0 |
| CCCC(=O)C(N)(S)Br | 12.3 |
| CCCC(=O)C([NH3+])([S-])Br | 21.5 |